Calculated reactions (gas phase, no zero-point energy; relative to separate molecules; products in contact)

reactant: NCc1n[cH:1]cc[cH:2]1.c1c[cH:3][cH:4][nH]1
product: NCC1=N[C@@H:1]2C=C[C@H:2]1[C@H:4]1NC=C[C@@H:3]21
bonds: formed C1–C3, C2–C4
barrier: 1.76 ± 0.04 eV
reaction energy: 0.66 ± 0.04 eV

reactant: NC[c:2]1cc[cH:1]cn1.c1c[cH:3][cH:4][nH]1
product: NC[C@:2]12C=C[C@H:1](C=N1)[C@@H:4]1NC=C[C@H:3]21
bonds: formed C1–C4, C2–C3
barrier: 1.91 ± 0.04 eV
reaction energy: 0.77 ± 0.04 eV

reactant: N[CH2:1]c1ccccn1.c1c[nH][cH:2]c1
product: C1=C[CH2:2][NH+]=C1.N/[CH:1]=C1\C=CC=C[N-]1
bonds: broken C1–H3; formed H3–C2
barrier: 2.25 ± 0.10 eV
reaction energy: 2.22 ± 0.10 eV

reactant: NCc1cc[cH:1]cn1.c1c[cH:3][nH][cH:2]1
product: NCc1cc[c:1]([CH:3]2C=C[CH2:2]N2)cn1
bonds: broken C1–H4; formed C1–C3, H4–C2
barrier: 2.86 ± 0.04 eV
reaction energy: 0.19 ± 0.04 eV

reactant: c1c[cH:3][nH][cH:2]1.c1ccc(C[NH2:1])nc1
product: C1=C[CH:3]([NH:1]Cc2ccccn2)N[CH2:2]1
bonds: broken N1–H4; formed N1–C3, H4–C2
barrier: 3.03 ± 0.04 eV
reaction energy: 0.39 ± 0.04 eV

reactant: c1c[cH:2]c(C2CC2)n[cH:1]1.c1c[cH:3][cH:4][nH]1
product: C1=C[C@H:3]2[C@H:2]3C=C[C@H:1](N=C3C3CC3)[C@H:4]2N1
bonds: formed C1–C4, C2–C3
barrier: 1.73 ± 0.04 eV
reaction energy: 0.74 ± 0.04 eV

reactant: c1c[c:2](C2CC2)nc[cH:1]1.c1c[cH:3][cH:4][nH]1
product: C1=C[C@H:3]2[C@:2]3(C4CC4)C=C[C@@H:1](C=N3)[C@H:4]2N1
bonds: formed C1–C4, C2–C3
barrier: 1.94 ± 0.04 eV
reaction energy: 0.84 ± 0.04 eV

reactant: c1c(C2CC2)nc[cH:2][cH:1]1.c1c[cH:4][nH][cH:3]1
product: C1=C[C@H:4]2N[C@@H:3]1[C@H:1]1C=C(C3CC3)N=C[C@H:2]12
bonds: formed C1–C3, C2–C4
barrier: 2.00 ± 0.04 eV
reaction energy: 1.29 ± 0.04 eV

reactant: c1c[cH:3][nH][cH:2]1.c1cnc(C2CC2)[cH:1]c1
product: C1=C[CH:3]([c:1]2cccnc2C2CC2)N[CH2:2]1
bonds: broken C1–H4; formed C1–C3, H4–C2
barrier: 2.84 ± 0.04 eV
reaction energy: 0.21 ± 0.04 eV

reactant: N#CC[c:1]1nccc[cH:2]1.c1c[cH:4][nH][cH:3]1
product: N#CC[C@:1]12N=CC=C[C@H:2]1[C@@H:3]1C=C[C@H:4]2N1
bonds: formed C1–C4, C2–C3
barrier: 1.77 ± 0.04 eV
reaction energy: 1.15 ± 0.04 eV

reactant: c1c[nH:4]c[cH:3]1.c1ccc(C[C:1]#[N:2])nc1
product: C1=C[N:4]=C[CH:3]1[C:1](Cc1ccccn1)=[NH:2]
bonds: broken N4–H5; formed C1–C3, N2–H5
barrier: 2.08 ± 0.04 eV
reaction energy: 0.42 ± 0.04 eV

reactant: N#CCc1n[cH:1]cc[cH:2]1.c1c[cH:3]c[nH]1
product: N#CCC1=N[CH2:1]C=C[CH:2]1[c:3]1cc[nH]c1
bonds: broken C3–H4; formed C1–H4, C2–C3
barrier: 2.48 ± 0.05 eV
reaction energy: 0.26 ± 0.04 eV

reactant: N#CCc1cc[cH:1]cn1.c1c[cH:3][nH][cH:2]1
product: N#CCc1cc[c:1]([CH:2]2C=C[CH2:3]N2)cn1
bonds: broken C1–H4; formed C1–C2, H4–C3
barrier: 2.72 ± 0.04 eV
reaction energy: 0.16 ± 0.04 eV

reactant: CC(C)c1n[cH:1]cc[cH:2]1.[SiH4:3]
product: CC(C)C1=N[CH2:1]C=C[CH:2]1[SiH3:3]
bonds: broken Si3–H4; formed C1–H4, C2–Si3
barrier: 1.82 ± 0.03 eV
reaction energy: 0.07 ± 0.03 eV

reactant: CC(C)[c:2]1cc[cH:1]cn1.[SiH4:3]
product: CC(C)[C@H:2]1C=C[C@H:1]([SiH3:3])C=N1
bonds: broken Si3–H4; formed C1–Si3, C2–H4
barrier: 1.89 ± 0.03 eV
reaction energy: 0.18 ± 0.03 eV

reactant: CC(C)c1n[cH:1]cc[cH:2]1.[SiH4:3]
product: CC(C)C1=N[CH:1]([SiH3:3])C=C[CH2:2]1
bonds: broken Si3–H4; formed C1–Si3, C2–H4
barrier: 1.93 ± 0.03 eV
reaction energy: 0.11 ± 0.03 eV

reactant: CC(C)[c:2]1cc[cH:1]cn1.[SiH4:3]
product: CC(C)[C:2]1([SiH3:3])C=C[CH2:1]C=N1
bonds: broken Si3–H4; formed C1–H4, C2–Si3
barrier: 2.00 ± 0.03 eV
reaction energy: 0.28 ± 0.03 eV

reactant: CC(C)c1c[cH:1]cc[n:2]1.[SiH4:3]
product: CC(C)C1=C[CH:1]([SiH3:3])C=C[NH:2]1
bonds: broken Si3–H4; formed C1–Si3, N2–H4
barrier: 2.60 ± 0.03 eV
reaction energy: 0.10 ± 0.03 eV